Computed reactions, easiest found (gas phase, electronic energies; reactants and products apart; closed-shell steps only)

C=CC(=C)OC.CC(=O)N(C)C
- COC1=CCOC(C)(N(C)C)C1: barrier 1.86 ± 0.04 eV   reaction energy -0.19 ± 0.04 eV
C=C[C@](C)(C(=C)N)[C@@H](C)N
- C=C/C(C)=C(/C)N.C=CN: barrier 2.12 ± 0.03 eV   reaction energy 0.67 ± 0.03 eV
- C/C=C(\C)C(C)N.C=C=N: barrier 2.75 ± 0.03 eV   reaction energy 1.10 ± 0.03 eV
- C[C@@H](N)[C@]1(C)[C@H]2CC[C@]21N: barrier 2.84 ± 0.09 eV   reaction energy 0.58 ± 0.03 eV
- C=C[C@]1(C)[C-]([NH3+])CC[C@H]1N: barrier 4.07 ± 0.03 eV   reaction energy 2.21 ± 0.03 eV
C=CNC(C=N)N(C)OC
- CON(C)/C=C/NCC=N: barrier 2.14 ± 0.03 eV   reaction energy 0.09 ± 0.03 eV
- C=CN/C=C/N.C=NOC: barrier 2.53 ± 0.03 eV   reaction energy 0.59 ± 0.03 eV
- C=CN/C(C=N)=N/C.CO: barrier 2.55 ± 0.03 eV   reaction energy -1.27 ± 0.03 eV
- C=CNC(C=N)N=C.CO: barrier 2.59 ± 0.03 eV   reaction energy -0.64 ± 0.03 eV
- C=CN/C(C=N)=N\C.CO: barrier 2.73 ± 0.03 eV   reaction energy -1.27 ± 0.03 eV
- C=CN/C=N/C.COC=N: barrier 2.88 ± 0.09 eV   reaction energy -1.47 ± 0.03 eV
O=CCCCO
- OC1CCCO1: barrier 1.58 ± 0.01 eV   reaction energy -0.29 ± 0.01 eV
- C=CO.C=CO: barrier 2.78 ± 0.01 eV   reaction energy 1.28 ± 0.01 eV
- O/C=C/CCO: barrier 3.01 ± 0.01 eV   reaction energy 0.40 ± 0.01 eV
- O=C1CCCO1.[H][H]: barrier 3.02 ± 0.01 eV   reaction energy 0.17 ± 0.01 eV
- C=CCC=O.O: barrier 3.02 ± 0.01 eV   reaction energy 0.61 ± 0.01 eV
- C=CCO.C=O: barrier 3.33 ± 0.01 eV   reaction energy 1.45 ± 0.01 eV
- CCCOC=O: barrier 3.51 ± 0.01 eV   reaction energy -0.53 ± 0.01 eV
- C1=COCC1.O: barrier 3.59 ± 0.01 eV   reaction energy 0.55 ± 0.01 eV
- CCCC(=O)O: barrier 3.80 ± 0.09 eV   reaction energy -1.16 ± 0.01 eV
- C=CC=O.CO: barrier 3.85 ± 0.01 eV   reaction energy 1.11 ± 0.01 eV
- C=O.CCC=O: barrier 4.14 ± 0.01 eV   reaction energy 0.83 ± 0.01 eV
- CC(O)CC=O: barrier 4.56 ± 0.01 eV   reaction energy -0.19 ± 0.01 eV
C=CSNC(C)COC
- CC=S.COCC(C)=N: barrier 1.66 ± 0.03 eV   reaction energy 0.20 ± 0.03 eV
- CC=S=NC(C)COC: barrier 3.22 ± 0.03 eV   reaction energy 0.84 ± 0.03 eV
- C#C.COCC(C)NS: barrier 3.40 ± 0.03 eV   reaction energy 1.79 ± 0.03 eV
CBC.CS(=O)(=O)CC=O
- CB(C)OCCS(C)(=O)=O: barrier 0.14 ± 0.03 eV   reaction energy -2.54 ± 0.03 eV
CC1=NC=N[C@]12S[C@H]2CNN
- CC1=NCN=C1S/C=C/NN: barrier 2.44 ± 0.03 eV   reaction energy -0.05 ± 0.03 eV
CC1(F)CNP1.N=C=C(S)C=N
- CC1(F)CNP1C(S)(C=N)C=N: barrier 1.40 ± 0.04 eV   reaction energy -1.33 ± 0.04 eV
- CC1(F)CNP1NCC(S)=C=N: barrier 1.76 ± 0.04 eV   reaction energy -1.35 ± 0.04 eV
- C[C@]1(F)CNP1[C@@H](N)C(S)=C=N: barrier 2.89 ± 0.04 eV   reaction energy -0.90 ± 0.04 eV